[1,5] shift of a group, calculated reaction energy and barrier (gas phase, no zero-point energy; closed-shell steps only)

reaction energy, barrier in kJ/mol
CNCON=C=N/C=C/CO | CNCOC(/C=N\C#N)CO | -192 ± 3 | 125 ± 9
BC1=CC=C=C(C)CC1 | BC(=C)/C=C\C1=C(C)C1 | +76 ± 3 | 198 ± 3
C=NC(=C)NC(F)F | C=C([N-]CF)/[NH+]=C/F | +170 ± 2 | 214 ± 3
C=C=C(Cl)/C(C)=N\CC | C=N/C(C)=C(/Cl)C(=C)C | -55 ± 3 | 234 ± 3
CC(C)C1=C(N=N)C1C | C/C=C1/C(=N\NC)C1C | -15 ± 3 | 294 ± 3
C/C=C1\C=NSC1 | CC1C/C1=C\N=S | +221 ± 9 | 309 ± 9
CC[C@]1(C#CC=S)O[C@H]1C | CCC1=C=C=CSC(C)O1 | +25 ± 3 | 314 ± 3
BC1=CC=C=C(C)CC1 | BC1(C)C=CC#CCC1 | +64 ± 3 | 320 ± 3
C=CC(N)=C=C(C)CC | CCC#C/C(N)=C\CC | 0 ± 3 | 320 ± 3
N#CC(Br)=C=C(F)Cl | FC#CC(Br)=C=NCl | +249 ± 2 | 327 ± 9
C#CCC(C=[N+](C)C)COC | C#CCC(/C=N/C)C[O+](C)C | +137 ± 3 | 327 ± 3
COC/C(Br)=C(\C)C#CCl | C=C(Br)C(C)=C=C(Cl)OC | -41 ± 3 | 375 ± 3